Calculated reactions (gas phase, no zero-point energy; closed-shell steps only; from a machine-learned potential)

From CC[C@]1(OC)N[C@@H](Cl)C=C1C
  CCC1(OC)N=CC=C1C.Cl   Ea = 88 ± 3 kJ/mol  (loss of hydrogen chloride)
  CCC1=NC(Cl)C=C1C.CO   Ea = 225 ± 3 kJ/mol  (loss of methanol)
  C=C.COC1=C(C)CC(Cl)N1   Ea = 283 ± 3 kJ/mol  (loss of ethylene)
  CC.COc1[nH]c(Cl)cc1C   Ea = 327 ± 3 kJ/mol  (loss of ethane)
  CC[C@]12N=CC[C@@]1(C)[O+]2C.[Cl-]   Ea = 388 ± 3 kJ/mol  (loss of chloride)
  CC.COC1=NC(Cl)C=C1C   Ea = 402 ± 3 kJ/mol  (loss of ethane)
  CCC1(OC)[NH2+]C(Cl)=C[C-]1C   Ea = 419 ± 3 kJ/mol  ([1,2] hydrogen shift)

---

From C[SiH2]/C(C#N)=C(/S)Cl
  C[SiH2]C(=C=N)C(=S)Cl   Ea = 149 ± 2 kJ/mol  ([1,5] hydrogen shift)
  C[SiH2]C(=C=S)C#N.Cl   Ea = 226 ± 2 kJ/mol  (loss of hydrogen chloride)
  C[SiH2][C@]1(C#N)S[C@H]1Cl   Ea = 234 ± 9 kJ/mol

---

From Cc1cccc([N+]#N)c1
  N#[N+]C1=CC=C[C@H]2C[C@@H]12   Ea = 373 ± 10 kJ/mol
  C[C@]12C=C([N+]#N)[C@@H]3[C@H]1[C@@H]32   Ea = 393 ± 3 kJ/mol

---

From CCC[C@](O)(F)[C@H](C)Cl
  CCCC(=O)C(C)Cl.F   Ea = 187 ± 3 kJ/mol  (loss of hydrogen fluoride)
  CCC/C(O)=C(\C)Cl.F   Ea = 222 ± 3 kJ/mol  (loss of hydrogen fluoride)
  CC/C=C(\O)C(C)Cl.F   Ea = 243 ± 3 kJ/mol  (loss of hydrogen fluoride)
  CCCC(C)C(=O)F.Cl   Ea = 273 ± 3 kJ/mol  (loss of hydrogen chloride)
  C=CC(O)(F)CCC.Cl   Ea = 277 ± 3 kJ/mol  (loss of hydrogen chloride)
  CCC/C(F)=C(/C)Cl.O   Ea = 347 ± 3 kJ/mol  (loss of water)
  CC/C=C(/F)C(C)Cl.O   Ea = 352 ± 3 kJ/mol  (loss of water)
  CC(Cl)C(=O)F.CCC   Ea = 381 ± 3 kJ/mol

---

From CCOC[C@]1(Cl)O[C@@H]1S
  CCOCC(O)(Cl)C=S   Ea = 169 ± 3 kJ/mol
  CCOCC(S)(Cl)C=O   Ea = 184 ± 3 kJ/mol
  CCO/C=C(\Cl)C(O)S   Ea = 262 ± 3 kJ/mol
  C=C.OC[C@]1(Cl)O[C@@H]1S   Ea = 293 ± 3 kJ/mol  (loss of ethylene)

---

From C=C(C)/C(O)=C1/CCC(=O)C1
  CC(C)=C(O)C1=CC(=O)CC1   Ea = 259 ± 2 kJ/mol  ([1,5] hydrogen shift)

---

From COC/C=C(/C)N=O
  CO/C=C/C(C)=[NH+]/[O-]   Ea = 128 ± 2 kJ/mol  ([1,4] hydrogen shift)
  C=CC(C)N=O.C=O   Ea = 219 ± 2 kJ/mol  (loss of formaldehyde)
  COC1CC(C)=NO1   Ea = 222 ± 3 kJ/mol
  CC1=NOCOCC1   Ea = 238 ± 9 kJ/mol

---

From O/C=C1\BOCC1
  O=CC1BOCC1   Ea = 213 ± 2 kJ/mol  ([1,3] hydrogen shift)
  C#CCCOBO   Ea = 244 ± 2 kJ/mol
  O/C=C1\[BH2-][O+]=CC1   Ea = 289 ± 2 kJ/mol  (hydrogen shift)
  C=C/C(BO)=C/O   Ea = 338 ± 2 kJ/mol
  CC/C(B=O)=C/O   Ea = 390 ± 9 kJ/mol